Calculated reactions, lowest barriers found (electronic energies, gas phase; reactants and products apart; closed-shell steps only)

From O=C1CNC1(Cl)CCl

| product | barrier (kcal/mol) | reaction energy (kcal/mol) | kind |
|---|---|---|---|
| Cl.O=C1CN=C1CCl | 31 ± 1 | 16 ± 1 | loss of hydrogen chloride |
| Cl.O=C1CN/C1=C\Cl | 34 ± 1 | 16 ± 1 | loss of hydrogen chloride |
| O=C1CNC(Cl)(Cl)C1 | 53 ± 1 | -21 ± 1 |  |
| O=C(CCl)CN[C]Cl | 53 ± 1 | 21 ± 1 |  |
| C=N.O=C=C(Cl)CCl | 59 ± 1 | 29 ± 1 | retro-[2+2] cycloaddition |
| O[C@@]12CN1[C@]2(Cl)CCl | 79 ± 1 | 28 ± 1 |  |

---

From C=NC#CPC

| product | barrier (kcal/mol) | reaction energy (kcal/mol) | kind |
|---|---|---|---|
| C=N[C]/C=P/C | 47 ± 1 | 13 ± 1 | [1,2] hydrogen shift |
| C=NC1=P(C)=C1 | 47 ± 2 | 1 ± 1 |  |
| C=NC=C=PC | 62 ± 1 | -2 ± 1 | [1,3] hydrogen shift |
| C=[PH]=C=C=NC | 65 ± 1 | 28 ± 1 | [1,6] hydrogen shift |
| C=[N+]1[C-]=C1PC | 67 ± 1 | 48 ± 1 | ring closure (ring of 3) |
| CCN=C=C=P | 85 ± 1 | 2 ± 1 | [1,5] shift of a group |

---

From CN[C@@H]1C[C@H](N)[C@@](C)(CO)O1

| product | barrier (kcal/mol) | reaction energy (kcal/mol) | kind |
|---|---|---|---|
| CN[C@H](C)O[C@@](C)(C=N)CO | 102 ± 1 | 14 ± 1 |  |
| CN[C@H](CC=N)O[C@H](C)CO | 103 ± 1 | 19 ± 1 |  |

---

From O=C1C=C2NC2O1

| product | barrier (kcal/mol) | reaction energy (kcal/mol) | kind |
|---|---|---|---|
| N=C(C=O)C=C=O | 1 ± 1 | -51 ± 1 |  |

---

From CO[C@@]1(S)CCN(O)[C@@H]1C

| product | barrier (kcal/mol) | reaction energy (kcal/mol) | kind |
|---|---|---|---|
| CC1C(=S)CCN1O.CO | 40 ± 1 | 12 ± 1 | loss of methanol |
| CCN(O)CCC(=S)OC | 69 ± 1 | -1 ± 1 |  |
| CC1C(S)=CCN1O.CO | 70 ± 1 | 17 ± 1 | loss of methanol |
| CCN(O)C(C)C(=S)OC | 72 ± 1 | 1 ± 1 |  |
| CC[C@](S)(OC)[C@@H](C)N=O | 103 ± 1 | 16 ± 1 |  |
| CCC(S)(CCN=O)OC | 103 ± 1 | 17 ± 1 |  |

---

From CC/C(=C\N)NC

| product | barrier (kcal/mol) | reaction energy (kcal/mol) | kind |
|---|---|---|---|
| CC/C(CN)=N\C | 59 ± 1 | -3 ± 1 | [1,3] hydrogen shift |
| C.C=C(C=N)NC | 71 ± 1 | 8 ± 1 | loss of methane |

---

From C1CC12OSS2.C=CC1CSP1

| product | barrier (kcal/mol) | reaction energy (kcal/mol) | kind |
|---|---|---|---|
| C=CC1CSSSP1.O=C1CC1 | 18 ± 1 | -45 ± 1 |  |

---

From CC(C)[C@@H](CO)[C@H](C)Cl

| product | barrier (kcal/mol) | reaction energy (kcal/mol) | kind |
|---|---|---|---|
| C/C=C(\CO)C(C)C.Cl | 59 ± 1 | 18 ± 1 | loss of hydrogen chloride |
| C=CC(CO)C(C)C.Cl | 60 ± 1 | 19 ± 1 | loss of hydrogen chloride |
| CC(C)[C@H](C)[C@H](Cl)CO | 64 ± 1 | -1 ± 1 |  |
| C=C(C(C)C)C(C)Cl.O | 70 ± 1 | 10 ± 1 | loss of water |
| C=O.CC(C)CC(C)Cl | 93 ± 1 | 16 ± 1 | loss of formaldehyde |